Computed reactions, easiest found (gas phase, no zero-point energy; relative to separate molecules; products apart, ions in contact; closed-shell steps only)

{
  "reactant": "CCC(C)(N=S)NO",
  "reactions_kj_mol": [
    {
      "product": "CCC(C)(N=[SH+])N[O-]",
      "barrier": 65,
      "reaction_energy": 29,
      "error": 9,
      "type": "[1,5] hydrogen shift"
    },
    {
      "product": "C/C(=N/S)NO.C=C",
      "barrier": 166,
      "reaction_energy": 31,
      "error": 9,
      "type": "loss of ethylene"
    },
    {
      "product": "CCC(C)(N[S-])[NH+]=O",
      "barrier": 177,
      "reaction_energy": 9,
      "error": 9,
      "type": "[1,4] hydrogen shift"
    },
    {
      "product": "CCC1(C)N(O)N1S",
      "barrier": 194,
      "reaction_energy": 47,
      "error": 9
    },
    {
      "product": "CCC1(NO)C[NH+]1[S-]",
      "barrier": 199,
      "reaction_energy": 38,
      "error": 9
    }
  ]
}

---

{
  "reactant": "CC#CC1(F)CC1",
  "reactions_kj_mol": [
    {
      "product": "CC(F)=C=C1CC1",
      "barrier": 293,
      "reaction_energy": 41,
      "error": 2,
      "type": "[1,3] shift of a group"
    },
    {
      "product": "CC#CC1=CC1.F",
      "barrier": 316,
      "reaction_energy": 136,
      "error": 2,
      "type": "loss of hydrogen fluoride"
    },
    {
      "product": "C=C=C=C(F)CC",
      "barrier": 319,
      "reaction_energy": 2,
      "error": 2
    },
    {
      "product": "C=C=C=C1CC1.F",
      "barrier": 319,
      "reaction_energy": 126,
      "error": 2,
      "type": "loss of hydrogen fluoride"
    }
  ]
}

---

{
  "reactant": "C=C(F)CO/C=C/c1ccc(OC)cc1",
  "reactions_kj_mol": [
    {
      "product": "C=C(F)CC(C=O)c1ccc(OC)cc1",
      "barrier": 127,
      "reaction_energy": -69,
      "error": 4,
      "type": "[3,3] sigmatropic shift"
    }
  ]
}

---

{
  "reactant": "SN1NSC2=C1CCC2",
  "reactions_kj_mol": [
    {
      "product": "C1Cc2nnsc2C1.S",
      "barrier": 80,
      "reaction_energy": -106,
      "error": 9,
      "type": "loss of hydrogen sulfide"
    },
    {
      "product": "[NH-]SC1=C(N=[SH+])CCC1",
      "barrier": 125,
      "reaction_energy": -27,
      "error": 9,
      "type": "ring opening"
    },
    {
      "product": "[S-]N1[NH2+]SC2=C1CCC2",
      "barrier": 137,
      "reaction_energy": 105,
      "error": 3,
      "type": "[1,3] hydrogen shift"
    },
    {
      "product": "[S-][N+]1=C2CCCC2SN1",
      "barrier": 222,
      "reaction_energy": -14,
      "error": 3,
      "type": "[1,4] hydrogen shift"
    }
  ]
}

---

{
  "reactant": "C=COCC(=C)C(=O)O",
  "reactions_kj_mol": [
    {
      "product": "C=C(CCC=O)C(=O)O",
      "barrier": 113,
      "reaction_energy": -78,
      "error": 2,
      "type": "[3,3] sigmatropic shift"
    },
    {
      "product": "C=C1COCCOC1=O",
      "barrier": 276,
      "reaction_energy": 3,
      "error": 2
    },
    {
      "product": "C=CCOC=C.O=C=O",
      "barrier": 311,
      "reaction_energy": -16,
      "error": 2,
      "type": "loss of carbon dioxide"
    }
  ]
}

---

{
  "reactant": "CC(N)OC#CO",
  "reactions_kj_mol": [
    {
      "product": "CC=N.O=C=CO",
      "barrier": 81,
      "reaction_energy": -37,
      "error": 2
    },
    {
      "product": "C=CN.O=C=CO",
      "barrier": 112,
      "reaction_energy": -25,
      "error": 2
    }
  ]
}

---

{
  "reactant": "C=COCC(=C)CF",
  "reactions_kj_mol": [
    {
      "product": "C=C(CF)CCC=O",
      "barrier": 135,
      "reaction_energy": -72,
      "error": 2,
      "type": "[3,3] sigmatropic shift"
    },
    {
      "product": "C=C(C)CF.C=C=O",
      "barrier": 220,
      "reaction_energy": 12,
      "error": 2,
      "type": "loss of ketene"
    },
    {
      "product": "CC1C/C(=C/F)CO1",
      "barrier": 221,
      "reaction_energy": -76,
      "error": 3
    },
    {
      "product": "C=C1CO[C@@H](C)[C@@H]1F",
      "barrier": 367,
      "reaction_energy": -75,
      "error": 3
    },
    {
      "product": "CC1C=C(CF)CO1",
      "barrier": 369,
      "reaction_energy": -75,
      "error": 2
    }
  ]
}

---

{
  "reactant": "C=COCC(=C)C1CCC1",
  "reactions_kj_mol": [
    {
      "product": "C=C(CCC=O)C1CCC1",
      "barrier": 137,
      "reaction_energy": -71,
      "error": 2,
      "type": "[3,3] sigmatropic shift"
    },
    {
      "product": "C=C(C)C1CCC1.C=C=O",
      "barrier": 216,
      "reaction_energy": 15,
      "error": 2,
      "type": "loss of ketene"
    },
    {
      "product": "C1=C(C2CCC2)CCCO1",
      "barrier": 303,
      "reaction_energy": -91,
      "error": 2
    },
    {
      "product": "C=CCCC(=C)COC=C",
      "barrier": 304,
      "reaction_energy": -8,
      "error": 9
    }
  ]
}

---

{
  "reactant": "C=C(N)CO/C=C/c1ccc(C(F)(F)F)cc1",
  "reactions_kj_mol": [
    {
      "product": "C=C(N)CC(C=O)c1ccc(C(F)(F)F)cc1",
      "barrier": 135,
      "reaction_energy": -69,
      "error": 5,
      "type": "[3,3] sigmatropic shift"
    }
  ]
}

---

{
  "reactant": "CCPN[C@@](N)(Cl)[C@H](O)Br",
  "reactions_kj_mol": [
    {
      "product": "CCPNC(=N)C(O)Br.Cl",
      "barrier": 38,
      "reaction_energy": 29,
      "error": 3,
      "type": "loss of hydrogen chloride"
    },
    {
      "product": "Br.CCPNC(N)(Cl)C=O",
      "barrier": 165,
      "reaction_energy": 43,
      "error": 3,
      "type": "loss of hydrogen bromide"
    },
    {
      "product": "CCP/N=C(\\Cl)C(O)Br.N",
      "barrier": 220,
      "reaction_energy": 57,
      "error": 3,
      "type": "loss of ammonia"
    }
  ]
}

---

{
  "reactant": "N#COCC[SiH]1CO1",
  "reactions_kj_mol": [
    {
      "product": "C=C.O=C=N[SiH]1CO1",
      "barrier": 79,
      "reaction_energy": -118,
      "error": 2,
      "type": "loss of ethylene"
    },
    {
      "product": "C=C[SiH]1CO1.N=C=O",
      "barrier": 136,
      "reaction_energy": -32,
      "error": 2,
      "type": "loss of isocyanic acid"
    },
    {
      "product": "C=C[SiH]1CO1.N#CO",
      "barrier": 242,
      "reaction_energy": 71,
      "error": 2
    }
  ]
}

---

{
  "reactant": "CNCN(C)O.N/C(Br)=C(\\O)Cl",
  "reactions_kj_mol": [
    {
      "product": "CNC[NH+](C)O.N[C]C(=O)Cl.[Br-]",
      "barrier": 79,
      "reaction_energy": -23,
      "error": 4,
      "type": "loss of bromide"
    }
  ]
}